Isomers, calculated energies in kcal/mol (gas phase, electronic energies; best shapes found; machine-learned potential, ±0.7 kcal/mol)

CC[C@@]1(C)NC[C@@H](N)[C@H]1N < CC[C@@H](C)NC[C@@H](N)C=N < CCC(C)(CN)NCC=N < C=N[C@](C)(CC)[C@H](N)CN ≈ CC[C@@](C)(NC)[C@H](N)C=N
0.0, 13.5, 14.7, 15.1, 15.1